Lowest calculated barriers found (gas phase, no zero-point energy; relative to separate molecules; products apart, ions in contact)

{
  "reactant": "CC1COP1C.FC1=CB1",
  "reactions_kj_mol": [
    {
      "product": "C=C(F)B[C@@H]1OP(C)[C@@H]1C",
      "barrier": 187,
      "reaction_energy": -133,
      "error": 3
    },
    {
      "product": "C[C@@H]1C[C@]2(F)B[C@@H]2OP1C",
      "barrier": 266,
      "reaction_energy": -70,
      "error": 3
    }
  ]
}

{
  "reactant": "O=C=C1N=CC1=O",
  "reactions_kj_mol": [
    {
      "product": "O=C=C=NC=C=O",
      "barrier": 85,
      "reaction_energy": 53,
      "error": 2,
      "type": "ring opening"
    },
    {
      "product": "O=C=C1C=NC1=O",
      "barrier": 193,
      "reaction_energy": -53,
      "error": 2
    },
    {
      "product": "[C-]#[N+]C(=C=O)C=O",
      "barrier": 336,
      "reaction_energy": -34,
      "error": 3
    },
    {
      "product": "O=C=C1N2[C]C12O",
      "barrier": 433,
      "reaction_energy": 299,
      "error": 2
    }
  ]
}

{
  "reactant": "N/C=C(/[SiH3])CS",
  "reactions_kj_mol": [
    {
      "product": "C=C([SiH3])C=N.S",
      "barrier": 155,
      "reaction_energy": 82,
      "error": 2,
      "type": "loss of hydrogen sulfide"
    },
    {
      "product": "N=CC([SiH3])CS",
      "barrier": 176,
      "reaction_energy": 11,
      "error": 2
    }
  ]
}

{
  "reactant": "CCSC1=NS1.O=CSCS",
  "reactions_kj_mol": [
    {
      "product": "CCSC(=S)NSCSC=O",
      "barrier": 118,
      "reaction_energy": -193,
      "error": 9
    },
    {
      "product": "CCS/C(=N\\S)SCSC=O",
      "barrier": 128,
      "reaction_energy": -139,
      "error": 3
    },
    {
      "product": "CCSC1(SCSC=O)NS1",
      "barrier": 151,
      "reaction_energy": -92,
      "error": 3,
      "type": "addition"
    }
  ]
}

{
  "reactant": "CS(=O)C(C)(C)[OH2+]",
  "reactions_kj_mol": [
    {
      "product": "C[S+]1OC1(C)C.O",
      "barrier": 32,
      "reaction_energy": -91,
      "error": 2,
      "type": "loss of water"
    },
    {
      "product": "C.CC(C)(O)[S+]=O",
      "barrier": 124,
      "reaction_energy": 54,
      "error": 2,
      "type": "loss of methane"
    },
    {
      "product": "C[S+](O)C(C)(C)O",
      "barrier": 192,
      "reaction_energy": -162,
      "error": 2
    }
  ]
}

{
  "reactant": "O=C1[C@H]2C[C@@H]1C2=O",
  "reactions_kj_mol": [
    {
      "product": "O=C=CCC=C=O",
      "barrier": 73,
      "reaction_energy": -69,
      "error": 2
    },
    {
      "product": "C=CC(=O)C=C=O",
      "barrier": 115,
      "reaction_energy": -120,
      "error": 1
    }
  ]
}